Calculated relative energies of isomers, kcal/mol (gas phase, no zero-point energy; best shapes found; machine-learned potential, ±0.6 kcal/mol)

| isomer | energy |
|---|---|
| C=CNC(=O)NC | 0.0 |
| C/C=N/C(=N)OC | 19.2 |
| C=CNC(=N)OC | 19.7 |

---

| isomer | energy |
|---|---|
| CCC(=O)[C@H]1CC[C@](C)(N)C1 | 0.0 |
| CC/C(O)=C1\CCC(C)(N)C1 | 10.5 |
| CC/C(O)=C(\CC)CC(C)=N | 15.9 |